Calculated reactions, lowest barriers found (gas phase, electronic energies; reactants and products apart; closed-shell steps only; from a machine-learned potential)

Start: CC[C@]1(C2COC2)NO[C@@H]1C

| product | barrier (kJ/mol) | reaction energy (kJ/mol) | kind |
|---|---|---|---|
| C=CC(CC)(NO)C1COC1 | 263 ± 3 | -14 ± 3 |  |

Start: COC(=O)COC(=O)OC.NO

| product | barrier (kJ/mol) | reaction energy (kJ/mol) | kind |
|---|---|---|---|
| COC(=O)OCC(O)(NO)OC | 145 ± 4 | -8 ± 4 | addition |
| CO.COC(=O)COC(=O)NO | 160 ± 4 | 11 ± 4 |  |
| COC(=O)OCC(O)(OC)ON | 163 ± 4 | 2 ± 4 | addition |
| CO.COC(=O)OCC(=O)ON | 202 ± 4 | 16 ± 4 |  |
| COC(=O)CO.COC(=O)ON | 202 ± 4 | -1 ± 4 |  |

Start: C[C@H]1O[C@@H]2SC[C@H]12

| product | barrier (kJ/mol) | reaction energy (kJ/mol) | kind |
|---|---|---|---|
| C=CC(C)OC=S | 198 ± 9 | -40 ± 2 |  |
| C/C=C/CSC=O | 202 ± 9 | -87 ± 2 |  |
| C1=CSC1.CC=O | 223 ± 2 | 44 ± 2 | retro-[2+2] cycloaddition |

Start: C=C(O)C=C=CS

| product | barrier (kJ/mol) | reaction energy (kJ/mol) | kind |
|---|---|---|---|
| C/C(O)=C\C1=CS1 | 125 ± 2 | 50 ± 2 |  |
| C=C(O)/C=C\C=S | 201 ± 2 | -64 ± 2 | [1,3] hydrogen shift |
| C#CCS.C=C=O | 223 ± 2 | 97 ± 2 | loss of ketene |
| C#C/C=C(/O)CS | 237 ± 2 | -2 ± 2 | [1,5] shift of a group |
| C=C(O)/C=C1\CS1 | 241 ± 9 | -32 ± 2 |  |
| CC(=O)C=C=CS | 248 ± 2 | -41 ± 2 | [1,3] hydrogen shift |

Start: COC(=O)OCC(F)F.F

| product | barrier (kJ/mol) | reaction energy (kJ/mol) | kind |
|---|---|---|---|
| COC(O)(F)OCC(F)F | 139 ± 3 | 22 ± 3 | addition |
| CO.O=C(F)OCC(F)F | 190 ± 3 | 51 ± 3 |  |
| COC(=O)F.OCC(F)F | 192 ± 3 | 32 ± 3 |  |

Start: COC(=O)OCC(C)=O.CS

| product | barrier (kJ/mol) | reaction energy (kJ/mol) | kind |
|---|---|---|---|
| COC(=O)OCC(C)(O)SC | 151 ± 3 | -53 ± 3 | addition |